Isomers, calculated energies in kcal/mol (gas phase, electronic energies; best shapes found)

CCC1=C(S)CNC1 < CCC(=C=S)CNC < CCC1=C([S-])[NH+](C)C1
0.0, 19.8 ± 0.6, 28.9 ± 0.6

---

C#CC(N)OC(=O)CCCl < NC=C=COC(=O)CCCl < C#CC(N)O/C(O)=C\CCl
0.0, 2.2 ± 0.7, 25.9 ± 0.7

---

C=C(C)O[SiH](C)N < CC(=O)C[SiH](C)N < C[Si@@H]1C[C@H](O)CN1 < C=C(O)C[SiH](C)N
0.0, 11.8 ± 0.5, 25.0 ± 0.5, 25.5 ± 0.5

---

CC1(C)SC(C)(O)C1=O < C=C(C)C(=O)C(C)(O)S < CC1(C)OC(C)(S)C1=O
0.0, 5.8 ± 0.6, 10.2 ± 0.6

---

C=C1B2OC2CC1=S < C=C1B(C=O)C=C1S < C=C1B(C=O)CC1=S
0.0, 6.6 ± 0.6, 11.3 ± 0.6

---

C[SiH]1CO/C1=C/C#N < C[SiH](C#CC#N)CO < C[SiH]1COC1=C=C=N < C[SiH](C#CC#[NH+])C[O-]
0.0, 4.6 ± 0.6, 37.7 ± 0.6, 79.8 ± 2.1